[R]CC(N)=O with hydrogen fluoride: computed barriers against R (gas phase, no zero-point energy; relative to separate molecules; lowest routes found; ±0.6 kcal/mol)

R = mercapto: F.NC(=O)CS → N.O=C(F)CS

barrier, kcal/mol
F.NC(=O)CS → N.O=C(F)CS: 28
CP(C)CC(N)=O.F → CP(C)CC(=O)F.N: 29
F.NC(=O)CBr → N.O=C(F)CBr: 30
CC(C)CC(N)=O.F → CC(C)CC(=O)F.N: 31
F.NC(=O)CO → N.O=C(F)CO: 32
COCCC(N)=O.F → COCCC(=O)F.N: 32
F.NC(=O)CF → N.O=C(F)CF: 33
CN(C)CC(N)=O.F → CN(C)CC(=O)F.N: 38
F.NC(=O)COC(F)(F)F → N.O=C(F)COC(F)(F)F: 38